Calculated reactions, lowest barriers found (gas phase, no zero-point energy; products apart; closed-shell steps only; machine-learned potential)

**CNC(N)(N)C(C)CNCN**

| product | reaction energy (kcal/mol) | barrier (kcal/mol) |
|---|---|---|
| C=N.CNC(N)(N)C(C)CN | 19 ± 1 | 54 ± 1 |
| C=NCC(C)C(N)(N)NC.N | 10 ± 1 | 60 ± 1 |
| CN.CNC(N)(N)C(C)C=N | 14 ± 1 | 74 ± 1 |
| CNC(CNCN)C(C)(N)N | 1 ± 1 | 105 ± 1 |

* * *

**CCc1c(N=O)csc1Cl**

| product | reaction energy (kcal/mol) | barrier (kcal/mol) |
|---|---|---|
| C[C@@H]1[C@@H]2C(N=O)=CS[C@]12Cl | 21 ± 1 | 82 ± 2 |
| CC/C([C]Cl)=C(/C=S)N=O | 76 ± 2 | 83 ± 2 |
| C/C=C1/C(Cl)=[S+]C/C1=N/[O-] | 39 ± 2 | 114 ± 1 |
| C/C=C1/C(Cl)=[S+]C/C1=N\[O-] | 36 ± 2 | 116 ± 2 |